Isomers, calculated energies in kcal/mol (gas phase, no zero-point energy; best shapes found; from a machine-learned potential, ±0.5 kcal/mol)

isomer,energy
COCCC(C)Br,0.0
CCC(Br)COC,1.6
COCCCCBr,2.7